Calculated reaction energies (gas phase, no zero-point energy; products apart; closed-shell steps only; from a machine-learned potential)

CO[C:2]1(C=[CH2:1])[CH:3]=[N:4]1 → CO/[C:2](=C/[CH3:1])[C:3]#[N:4] (rearrangement): broken C2-N4, C3-H5; formed C1-H5; energy change -1.78 ± 0.02 eV

C=[CH:1][C:2]1(OC)C=[N:3]1 → C=[C:1]=[C:2](C=[NH:3])OC (rearrangement): broken C1-H4, C2-N3; formed N3-H4; energy change -0.36 ± 0.02 eV

C=C[C:1]1([O:2][CH3:3])N=[CH:4]1 → C=C[C:1]1=N[CH2:4]1.[O:2]=[CH2:3] (loss of formaldehyde): broken C1-O2, C3-H5; formed C4-H5; energy change 0.43 ± 0.02 eV

C1=N[C:2]1(C=[CH2:1])[O:3][CH3:4] → C1=N[C:2]/1=C\[CH3:1].[O:3]=[CH2:4] (loss of formaldehyde): broken C2-O3, C4-H5; formed C1-H5; energy change 1.00 ± 0.02 eV

S[NH:2]C=[CH2:1] → S/[N:2]=C/[CH3:1] ([1,3] hydrogen shift): broken N2-H3; formed C1-H3; energy change -0.28 ± 0.01 eV

CC/C(C)=[N:1]\[O:2][CH2:3][OH:4] → CC/C(C)=[NH+:1]\[O-:2].[CH2:3]=[O:4] (loss of formaldehyde): broken O2-C3, O4-H5; formed N1-H5; energy change 1.26 ± 0.03 eV

CC/C(C)=N\[O:1][CH2:2][OH:3] → CC/C(C)=N\[OH:1].[CH2:2]=[O:3] (loss of formaldehyde): broken O1-C2, O3-H4; formed O1-H4; energy change 0.81 ± 0.02 eV

CC/[C:1](C)=N\[O:2][CH2:3][OH:4] → CC[CH:1](C)N=[O:2].[CH2:3]=[O:4] (loss of formaldehyde): broken O2-C3, O4-H5; formed C1-H5; energy change 1.57 ± 0.02 eV

CC/C([CH3:1])=[N:2]\OCO → CCC(=[CH2:1])[NH:2]OCO ([1,3] hydrogen shift): broken C1-H3; formed N2-H3; energy change 0.69 ± 0.02 eV

CC1=C/C(=[N:3]\[S:2][CH3:1])C(C)(C)C1 → CC1=CC(=[NH:3])C(C)(C)C1.[CH2:1]=[S:2] (fragmentation): broken C1-H4, S2-N3; formed N3-H4; energy change 0.94 ± 0.03 eV

CS/[N:1]=[C:2]1/C(C)(C)[CH2:4]C(C)=[CH:3]1 → CS[N:1]1[C@H:2]2C(C)(C)[CH:4]=C(C)[C@@H:3]12 (rearrangement): broken C4-H5; formed N1-C3, C2-H5; energy change 1.24 ± 0.03 eV

CS/N=[C:1]1\C=C(C)[CH2:2][C:3]1(C)C → CSN=[C:1]=C/C(C)=[CH:2]\[CH:3](C)C (rearrangement): broken C1-C3, C2-H4; formed C3-H4; energy change 1.45 ± 0.03 eV